Loss of methanol: 6 computed examples (electronic energies, gas phase; closed-shell steps only; ±3 kJ/mol)

barrier in kJ/mol
- COC1CCC(=O)N1 → CO.O=C1CC=CN1: 283
- COC(O)(CS)SC → CO.CSC(=O)CS: 174
- COC(O)(C#CC=S)CN → CO.NCC(=O)C#CC=S: 191
- CC[C@](NC)(OC)[C@@H](F)Br → C/C=C(/NC)C(F)Br.CO: 267
- COC(O)C#CCSN → CO.NSCC#CC=O: 196
- COC(=O)C1CCC(=O)N1 → CO.O=C1CCC2C(=O)N12: 311